Lowest calculated barriers found (gas phase, no zero-point energy; products apart; closed-shell steps only; machine-learned potential)

From CC(N=N)OC=S

| product | barrier (kJ/mol) | reaction energy (kJ/mol) | kind |
|---|---|---|---|
| C=S.CC=O.N#N | 112 ± 2 | -122 ± 2 |  |
| CC=[N+]=[N-].O=CS | 132 ± 2 | +44 ± 2 |  |
| C/C=N\NSC=O | 179 ± 2 | -13 ± 2 | [3,3] sigmatropic shift |
| C/C=N/N.O=C=S | 205 ± 2 | -106 ± 2 |  |
| CC1=NNSCO1 | 264 ± 2 | -28 ± 2 |  |
| CCOC=S.N#N | 274 ± 2 | -220 ± 2 | loss of nitrogen |


From CO/C(SC(C)(O)Br)=C(/C)Cl

| product | barrier (kJ/mol) | reaction energy (kJ/mol) | kind |
|---|---|---|---|
| CC(=O)Br.COC(=S)C(C)Cl | 106 ± 3 | -30 ± 3 |  |
| Br.CO/C(SC(C)=O)=C(/C)Cl | 114 ± 3 | +25 ± 3 | loss of hydrogen bromide |
| Br.C=C(O)S/C(OC)=C(\C)Cl | 184 ± 3 | +92 ± 3 | loss of hydrogen bromide |
| C=C(O)Br.COC(=S)C(C)Cl | 195 ± 3 | +58 ± 3 |  |
| CC(=O)Br.CO/C(S)=C(/C)Cl | 208 ± 3 | +36 ± 3 |  |


From NC1=C(Cl)C2(F)C(=O)N12

| product | barrier (kJ/mol) | reaction energy (kJ/mol) | kind |
|---|---|---|---|
| NC1=NC(=O)C(F)=C1Cl | 8 ± 3 | -268 ± 3 | ring opening |
| N[C]/C(Cl)=C(/F)N=C=O | 108 ± 3 | -106 ± 3 |  |
| NC1=C(Cl)C(C(=O)F)=N1 | 148 ± 3 | -81 ± 3 |  |


From C/C=C(\C)C(=C=S)C(C)=N

| product | barrier (kJ/mol) | reaction energy (kJ/mol) | kind |
|---|---|---|---|
| CC#N.CCC(C)=C=C=S | 197 ± 3 | +65 ± 3 |  |
| C=CC1(C)C(=S)/C1=C(\C)N | 296 ± 3 | +77 ± 3 |  |


From C#CSC(CC)OC

| product | barrier (kJ/mol) | reaction energy (kJ/mol) | kind |
|---|---|---|---|
| C/C=C/OC.C=C=S | 155 ± 2 | +33 ± 2 |  |
| CCC(C=C=S)OC | 181 ± 2 | -64 ± 2 | [1,3] shift of a group |
| CC=C=S.CCC=O | 244 ± 2 | -47 ± 2 |  |
| CCC1OCC[C]S1 | 266 ± 2 | +34 ± 2 |  |
| COC1CCC[C]S1 | 294 ± 2 | +46 ± 2 |  |
| C#CS/C=C\C.CO | 323 ± 2 | +80 ± 2 | loss of methanol |
| C=C1CCC(OC)S1 | 334 ± 2 | -152 ± 2 |  |


From CC1=CC(O)=CON1

| product | barrier (kJ/mol) | reaction energy (kJ/mol) | kind |
|---|---|---|---|
| CC(=N)/C=C(/O)C=O | 74 ± 2 | -194 ± 2 | ring opening |
| C[C@@H]1C=C(O)[C@H]2ON12 | 267 ± 2 | +6 ± 2 |  |


From C=NC(C)(C)C(O)F

| product | barrier (kJ/mol) | reaction energy (kJ/mol) | kind |
|---|---|---|---|
| C=NC(C)(C)C=O.F | 197 ± 2 | +61 ± 2 | loss of hydrogen fluoride |
| CN=C(C)C.O=CF | 215 ± 2 | +36 ± 2 |  |
| C=C(C)C(O)F.C=N | 308 ± 2 | +108 ± 2 |  |


From CC1(C)C=CCC1(N)F

| product | barrier (kJ/mol) | reaction energy (kJ/mol) | kind |
|---|---|---|---|
| CC1(C)C=CC=C1N.F | 175 ± 3 | +58 ± 3 | loss of hydrogen fluoride |
| CC1(C)C=CCC1=N.F | 186 ± 3 | +55 ± 3 | loss of hydrogen fluoride |
| CC1(C)C=CC=C1F.N | 301 ± 3 | +94 ± 3 | loss of ammonia |
| C.CC1=CC=CC1(N)F | 342 ± 3 | +93 ± 3 | loss of methane |


From NCC1=CC=C=C1

| product | barrier (kJ/mol) | reaction energy (kJ/mol) | kind |
|---|---|---|---|
| C1=CC2(C=C1)CN2 | 189 ± 9 | -238 ± 9 |  |


From C[C@@H]1CCN=N[C@]1(Br)CN

| product | barrier (kJ/mol) | reaction energy (kJ/mol) | kind |
|---|---|---|---|
| Br.CC1CC=NN=C1CN | 133 ± 3 | +30 ± 3 | loss of hydrogen bromide |


From C=C[SiH2]CC(C)(S)C(=C)C=C

| product | barrier (kJ/mol) | reaction energy (kJ/mol) | kind |
|---|---|---|---|
| C[C@@]1(S)C[SiH2][C@H]2CC=C1CC2 | 142 ± 3 | -97 ± 3 |  |
| C=C[Si@@H]1C/C(=C\C)[C@](C)(S)C1 | 196 ± 3 | -122 ± 3 |  |
| C=C[SiH2]C[C@@]1(C)S[C@]1(C)C=C | 197 ± 3 | -30 ± 3 |  |
| C=C[Si@@H]1C[C@](C)(S)C(=C)[C@@H]1C | 235 ± 3 | -109 ± 3 |  |
| C=C[SiH2]CC1(C)SCCC1=C | 252 ± 9 | -82 ± 3 |  |
| C=CC(=C)[C@@]1(C)C[SiH2][C@@H](C)S1 | 260 ± 3 | -87 ± 3 |  |


From C[C@@H]1C[C@@H]1CP(C)C

| product | barrier (kJ/mol) | reaction energy (kJ/mol) | kind |
|---|---|---|---|
| C=C(CC)CP(C)C | 290 ± 9 | -36 ± 2 |  |
| CCC/C=C/P(C)C | 309 ± 9 | -32 ± 2 |  |